Calculated reactions and barriers (gas phase, no zero-point energy; reactants and products apart; machine-learned potential)

C(=[O:2])[O:3][OH:4].c1cc(C2CO2)[s:1]c1>>C([OH:2])=[O:3].C1=C[S:1](=[O:4])C(C2CO2)=C1
broken O3–O4, O4–H5; formed S1–O4, O2–H5
barrier 18.1 ± 0.8 kcal/mol   energy change -24.5 ± 0.8 kcal/mol

C(=[O:3])[O:4][OH:5].c1c[cH:1][s:2]c1C1CO1>>C(=C/[CH:1]=[O:5])/C(C1CO1)=[S:2].C([OH:3])=[O:4]
broken C1–S2, O4–O5, O5–H6; formed C1–O5, O3–H6
barrier 19.8 ± 0.9 kcal/mol   energy change -34.7 ± 0.8 kcal/mol

C(=[O:3])[O:4][OH:5].c1c[c:1](C2CO2)[s:2]c1>>C(/C=C\[C:1](C1CO1)=[O:5])=[S:2].C([OH:3])=[O:4]
broken C1–S2, O4–O5, O5–H6; formed C1–O5, O3–H6
barrier 21.5 ± 0.8 kcal/mol   energy change -37.9 ± 0.8 kcal/mol

---

ClC[C@@H:1]1[O:2][C@H:3]1[Cl:4]>>ClC[CH:1]([CH:3]=[O:2])[Cl:4]
broken C1–O2, C3–Cl4; formed C1–Cl4
barrier 45.9 ± 0.4 kcal/mol   energy change -19.2 ± 0.4 kcal/mol

Cl[C@H]1[C@H:1]([CH2:3][Cl:4])[O:2]1>>Cl[C@H]1[C@H:1]([Cl:4])[CH2:3][O:2]1
broken C1–O2, C3–Cl4; formed C1–Cl4, O2–C3
barrier 58.9 ± 0.4 kcal/mol   energy change -2.7 ± 0.4 kcal/mol

Cl[C@H]1[C@H:1]([CH2:3]Cl)[O:2]1>>ClC(/[CH:1]=[CH:3]/Cl)[OH:2]
broken C1–O2, C3–H4; formed O2–H4
barrier 64.0 ± 0.4 kcal/mol   energy change -12.6 ± 0.4 kcal/mol

Cl[C@H]1[C@H:1]([CH2:3]Cl)[O:2]1>>ClC(/[CH:1]=[CH:3]\Cl)[OH:2]
broken C1–O2, C3–H4; formed O2–H4
barrier 65.1 ± 0.4 kcal/mol   energy change -12.5 ± 0.4 kcal/mol

Cl[C@H:2]1[C@H]([CH2:3][Cl:4])[O:1]1>>Cl[CH:2](C1[O:1][CH2:3]1)[Cl:4]
broken O1–C2, C3–Cl4; formed O1–C3, C2–Cl4
barrier 67.4 ± 0.4 kcal/mol   energy change +3.6 ± 0.4 kcal/mol

Cl[C@@H]1O[C@H:1]1[CH2:2][Cl:3]>>ClC1O[C:1]1=[CH2:2].[ClH:3]
broken C1–H4, C2–Cl3; formed Cl3–H4
barrier 78.5 ± 0.5 kcal/mol   energy change +25.6 ± 0.4 kcal/mol

---

C[C@H:2](C#[CH:1])[C@:3](C)(Cl)C#[N:4]>>C[CH:2]=C=[CH:1][N:4]=C=[C:3](C)Cl
broken C2–C3; formed C1–N4
barrier 54.1 ± 0.6 kcal/mol   energy change +30.0 ± 0.6 kcal/mol

C#C[C@H:1](C)[C@:2](C)(C#N)[Cl:3]>>C#C/[C:1](C)=[C:2](/C)C#N.[ClH:3]
broken C1–H4, C2–Cl3; formed Cl3–H4
barrier 59.3 ± 0.7 kcal/mol   energy change +9.5 ± 0.6 kcal/mol

C[C@H:2](C#[CH:1])[C@:3](Cl)(C#N)[CH3:4]>>C[CH:2]=C=[CH2:1].N#C[C:3](Cl)=[CH2:4]
broken C2–C3, C4–H5; formed C1–H5
barrier 60.7 ± 0.6 kcal/mol   energy change +25.8 ± 0.6 kcal/mol

C#C[C@H](C)[C@@:1](C#N)([CH3:2])[Cl:3]>>C#CC(C)[C:1](C#N)=[CH2:2].[ClH:3]
broken C1–Cl3, C2–H4; formed Cl3–H4
barrier 61.2 ± 0.7 kcal/mol   energy change +15.7 ± 0.6 kcal/mol

C[C@H:2](C#[CH:1])[C@:3](C)(Cl)[C:4]#[N:5]>>C[C:2]#C/[CH:1]=[N:5]\[CH:4]=[C:3](/C)Cl
broken C2–C3, C2–H6; formed C1–N5, C4–H6
barrier 93.9 ± 0.6 kcal/mol   energy change +11.2 ± 0.6 kcal/mol